Calculated reaction energies (gas phase, no zero-point energy; relative to separate molecules; products apart, ions in contact; closed-shell steps only)

Reactions of CC(=O)O[C@H](C)[C@@H]1CO1
- C=CC1CO1.CC(=O)O: reaction energy 17.6 ± 0.4 kcal/mol  (loss of acetic acid)
- CC(=O)OC(C)CC=O: reaction energy -22.4 ± 0.4 kcal/mol
- CC(=O)OC(C)C(C)=O: reaction energy -27.6 ± 0.4 kcal/mol
- C/C=C1/CO1.CC(=O)O: reaction energy 23.4 ± 0.4 kcal/mol  (loss of acetic acid)
- CC(=O)O/C(C)=C\CO: reaction energy -11.6 ± 0.4 kcal/mol
- C=C=O.C[C@@H](O)[C@@H]1CO1: reaction energy 38.4 ± 0.4 kcal/mol  (loss of ketene)

Reactions of C=C/C(P)=C\O.CC(O)/C=N/N
- N/N=C/C(O)CC/C=C(/P)CO: reaction energy -14.5 ± 0.8 kcal/mol  (addition)

Reactions of C=NC(C)CN.C=NC1=C(C)C1
- C=N[C@H](CN)C[C@]1(C)C/C1=N/C: reaction energy -34.8 ± 0.8 kcal/mol  (addition)

Reactions of CC1=C(N)CCC1C
- C.CC1=CCC=C1N: reaction energy 16.9 ± 0.6 kcal/mol  (loss of methane)
- C[C@H]1C(=N)CC[C@H]1C: reaction energy -0.2 ± 0.6 kcal/mol
- C[C@H]1CCC(=N)[C@@H]1C: reaction energy -1.5 ± 0.6 kcal/mol
- C=C(N)C(C)=C(C)C: reaction energy 17.4 ± 0.6 kcal/mol

Reactions of OC(=[OH+])CBr
- O.[O+]#CCBr: reaction energy 19.4 ± 0.4 kcal/mol  (loss of water)
- Br.[OH+]=C1CO1: reaction energy 54.3 ± 0.4 kcal/mol  (loss of hydrogen bromide)
- OCC(=[OH+])Br: reaction energy 20.1 ± 0.3 kcal/mol
- O/C([OH2+])=C/Br: reaction energy 42.5 ± 0.4 kcal/mol  ([1,3] hydrogen shift)

Reactions of CC(=[OH+])C1CO1
- CC(=O)C1C[OH+]1: reaction energy 6.2 ± 0.2 kcal/mol  ([1,4] hydrogen shift)
- C=C(O)C1C[OH+]1: reaction energy 13.1 ± 0.2 kcal/mol  ([1,4] hydrogen shift)

Reactions of C[C@]1(C2=C[C@H]2Cl)CS1
- C=[S+][C-](C)C1=CC1Cl: reaction energy 27.4 ± 0.6 kcal/mol  (ring opening)
- C=C(CS)C1=CC1Cl: reaction energy 1.8 ± 0.6 kcal/mol
- C/C(C=S)=C1/CC1Cl: reaction energy -11.3 ± 0.6 kcal/mol

Reactions of C=CC([SiH3])/N=C\N(C)C
- C[N+]1(C)[CH-]N=C([SiH3])CC1: reaction energy 26.4 ± 0.6 kcal/mol
- C.C=C/C([SiH3])=N/C=N/C: reaction energy 3.7 ± 0.6 kcal/mol  (loss of methane)
- C#C.CN(C)C/N=C/[SiH3]: reaction energy 46.2 ± 0.6 kcal/mol  (loss of acetylene)